Calculated reaction energies (gas phase, no zero-point energy; reactants and products apart; closed-shell steps only; machine-learned potential)

Reactant: C=C1CC1(C)N(C)O
Product: C=NO.CC1=C(C)C1
Reaction energy: 80 ± 2 kJ/mol

Reactant: C=C1CC1(C)N(C)O
Product: C=NC1(C)CC1=C.O
Reaction energy: -89 ± 2 kJ/mol

Reactant: C=C1CC1(C)N(C)O
Product: C#CCC(C)N(C)O
Reaction energy: -17 ± 2 kJ/mol

---

Reactant: ClCC1=NCSCC1Br
Product: Br.ClCC1=CCSC=N1
Reaction energy: 57 ± 3 kJ/mol

Reactant: ClCC1=NCSCC1Br
Product: Br.ClCC1=NCSC=C1
Reaction energy: 57 ± 3 kJ/mol

Reactant: ClCC1=NCSCC1Br
Product: C=N[C@]1(CCl)SC[C@@H]1Br
Reaction energy: 70 ± 3 kJ/mol

Reactant: ClCC1=NCSCC1Br
Product: C=N/C(=C\Br)CCl.C=S
Reaction energy: 212 ± 3 kJ/mol

Reactant: ClCC1=NCSCC1Br
Product: Cl/C=C1/NCSCC1Br
Reaction energy: 31 ± 3 kJ/mol

Reactant: ClCC1=NCSCC1Br
Product: C=C1N=CSCC1Br.Cl
Reaction energy: 46 ± 3 kJ/mol

Reactant: ClCC1=NCSCC1Br
Product: C=N/C(CCl)=C(/Br)CS
Reaction energy: 88 ± 3 kJ/mol

Reactant: ClCC1=NCSCC1Br
Product: C=[N+]=C(CCl)C(Br)C[S-]
Reaction energy: 261 ± 9 kJ/mol

Reactant: ClCC1=NCSCC1Br
Product: C=N/C(=C/Cl)C(Br)CS
Reaction energy: 101 ± 3 kJ/mol

Reactant: ClCC1=NCSCC1Br
Product: C=N[C@H](CCl)[C@@H](Br)C=S
Reaction energy: 92 ± 3 kJ/mol

Reactant: ClCC1=NCSCC1Br
Product: C=N[C@H](CCl)[C@H](Br)C=S
Reaction energy: 96 ± 3 kJ/mol

Reactant: ClCC1=NCSCC1Br
Product: CC(Br)/C(CCl)=N\C=S
Reaction energy: 54 ± 3 kJ/mol

---

Reactant: S=C=C1CCN=C=NS1
Product: N#CN1CCC(=S)C1=S
Reaction energy: -154 ± 3 kJ/mol

Reactant: S=C=C1CCN=C=NS1
Product: [N-]=C=NCCC(=S)C#[S+]
Reaction energy: 91 ± 9 kJ/mol

Reactant: S=C=C1CCN=C=NS1
Product: C=CC(=C=S)SNC#N
Reaction energy: -21 ± 3 kJ/mol

Reactant: S=C=C1CCN=C=NS1
Product: C=CN=C=NSC#CS
Reaction energy: 89 ± 3 kJ/mol

---

Reactant: CN1C(F)N1C.N=C1C=NCC1
Product: CN[C@H](F)N(C)[C@H]1CN=CC1=N
Reaction energy: -196 ± 4 kJ/mol